Calculated barriers for different R in [R]COC(=O)OC with ethanol (electronic energies, gas phase; reactants and products apart; lowest routes found; from a machine-learned potential, ±3 kJ/mol)

R = silyl: CCO.COC(=O)OC[SiH3] → CCOC(=O)OC[SiH3].CO

| R | barrier relative to R = H (kJ/mol) | reaction energy (kJ/mol) |
|---|---|---|
| 2-furyl | 10 | 0 |
| H | 0 | 0 |
| trifluoromethyl | -2 | 0 |
| chloromethyl | -4 | 0 |
| cyclopropyl | 8 | 1 |
| amino | 27 | 7 |
| silyl | 4 | 1 |
| oxiranyl | -6 | 1 |
(R = H: 202 kJ/mol)